Computed reactions, easiest found (gas phase, electronic energies; relative to separate molecules; from a machine-learned potential)

**C=C/C=C\Cl.[SiH4]**
1. C/C=C\C([SiH3])Cl; activation energy 38.2 ± 0.4 kcal/mol, reaction energy -26.7 ± 0.4 kcal/mol  (addition)
2. C/C=C/C([SiH3])Cl; activation energy 54.5 ± 0.4 kcal/mol, reaction energy -27.8 ± 0.4 kcal/mol  (addition)
3. [SiH3]C/C=C/CCl; activation energy 55.3 ± 0.4 kcal/mol, reaction energy -28.5 ± 0.4 kcal/mol  (addition)
4. [SiH3]CC/C=C\Cl; activation energy 55.3 ± 0.5 kcal/mol, reaction energy -26.8 ± 0.4 kcal/mol  (addition)
5. CC([SiH3])/C=C\Cl; activation energy 57.0 ± 0.5 kcal/mol, reaction energy -27.6 ± 0.4 kcal/mol  (addition)
6. C=CCC([SiH3])Cl; activation energy 58.4 ± 0.5 kcal/mol, reaction energy -25.1 ± 0.4 kcal/mol  (addition)
7. C=CC([SiH3])CCl; activation energy 62.0 ± 0.5 kcal/mol, reaction energy -25.9 ± 0.4 kcal/mol  (addition)

**C=C/C=C\c1ccc(C)cc1.[SiH4]**
1. Cc1ccc(C/C=C\C[SiH3])cc1; activation energy 34.2 ± 0.9 kcal/mol, reaction energy -26.2 ± 0.8 kcal/mol  (addition)
2. C=CC/C=C1/C=CC(C)=CC1[SiH3]; activation energy 43.8 ± 0.8 kcal/mol, reaction energy +2.2 ± 0.8 kcal/mol  (addition)

**C=C/C=C\CN.[SiH4]**
1. NCC/C=C\C[SiH3]; activation energy 35.2 ± 0.5 kcal/mol, reaction energy -29.5 ± 0.5 kcal/mol  (addition)
2. C/C=C\C([SiH3])CN; activation energy 37.8 ± 0.5 kcal/mol, reaction energy -28.4 ± 0.5 kcal/mol  (addition)
3. NCC/C=C/C[SiH3]; activation energy 52.1 ± 0.5 kcal/mol, reaction energy -29.0 ± 0.5 kcal/mol  (addition)
4. C/C=C/C([SiH3])CN; activation energy 53.1 ± 0.5 kcal/mol, reaction energy -28.8 ± 0.5 kcal/mol  (addition)
5. CC([SiH3])/C=C\CN; activation energy 54.7 ± 0.5 kcal/mol, reaction energy -26.9 ± 0.5 kcal/mol  (addition)